Computed reactions, easiest found (electronic energies, gas phase; products apart)

product, barrier, reaction energy (kJ/mol)

From C=C1C(=O)C=NC=C(C)C1Cl
C=C1C=C(C)C=NC(Cl)C1=O	95 ± 3	-21 ± 3
C=C1C(=O)CN=CC(C)=C1Cl	122 ± 3	-23 ± 3
C=C1C=[N+]=CC([O-])=C(C)C1Cl	226 ± 3	165 ± 11
C=C1[C@H](Cl)[C@@]2(C)C=N[C@@H]3O[C@@]132	278 ± 3	137 ± 3
C=C1C2=CN=C[C@](C)(O2)[C@H]1Cl	294 ± 9	163 ± 3


From CC[C@H]1[C@H](N)[C@@]1(O)OC=S
CC[C@@H]1C(=O)[C@H]1N.O=CS	127 ± 3	94 ± 3
CC[C@H]1[C@H](N)[C@@]12O[C@@H](S)O2	259 ± 3	94 ± 3